Calculated reactions, lowest barriers found (gas phase, electronic energies; products apart; closed-shell steps only; machine-learned potential)

Start: CO[C@H]1CC[C@H](C)[C@H]1Cl
→ COC1C=C(C)CC1.Cl: ΔE = 14.7 ± 0.6 kcal/mol, activation energy 60.8 ± 0.6 kcal/mol  (loss of hydrogen chloride)
→ C=C[C@H](C)[C@@H](Cl)COC: ΔE = 18.6 ± 0.6 kcal/mol, activation energy 85.5 ± 2.1 kcal/mol
→ CO[C@H]1C[C@H](C)[C@@H](Cl)C1: ΔE = -1.9 ± 0.6 kcal/mol, activation energy 103.2 ± 0.7 kcal/mol